Computed activation energies (gas phase, no zero-point energy; closed-shell steps only; from a machine-learned potential)

**CCCC[SiH](O)OC(C)C**

| product | barrier (kcal/mol) |
|---|---|
| CC(C)=O.CCCC[SiH2]O | 73.2 ± 0.7 |
| CCCC(C(C)C)[SiH](O)O | 93.8 ± 0.7 |
| C=C[SiH](O)OC(C)C.CC | 108.1 ± 0.7 |
| C.C=CO[SiH](O)CCCC | 118.2 ± 0.7 |

* * *

**CCSC(O)/C(C)=C(\F)Cl**

| product | barrier (kcal/mol) |
|---|---|
| C/C(C=O)=C(/F)Cl.CCS | 46.3 ± 0.7 |
| CCS[C@@H]1O[C@@]1(C)[C@@H](F)Cl | 77.8 ± 0.7 |

* * *

**CNOCC1C/C1=N\O**

| product | barrier (kcal/mol) |
|---|---|
| CNOC/C=C(/C)N=O | 52.4 ± 2.1 |
| C=N.OCC1C/C1=N\O | 59.0 ± 0.6 |

* * *

**CCN(O)[SiH](C)C(C)C**

| product | barrier (kcal/mol) |
|---|---|
| CCN(C(C)C)[SiH](C)O | 44.1 ± 2.1 |
| C/C=N\[SiH](C)C(C)C.O | 59.2 ± 0.7 |